Computed reactions, easiest found (gas phase, no zero-point energy; reactants and products apart; closed-shell steps only)

CC(=O)OCN(C)C[SiH3]
  CC1OCN(C)C[SiH2]O1   barrier 187 ± 3 kJ/mol   ΔE -89 ± 3 kJ/mol
  CC(=O)OC[NH+](C)C[SiH2-]   barrier 232 ± 3 kJ/mol   ΔE +193 ± 3 kJ/mol
  CC=O.CN(C=O)C[SiH3]   barrier 273 ± 3 kJ/mol   ΔE +44 ± 3 kJ/mol
  C[SiH2]N(C)COC(C)=O   barrier 316 ± 3 kJ/mol   ΔE -126 ± 3 kJ/mol
  C=C=O.CN(CO)C[SiH3]   barrier 334 ± 3 kJ/mol   ΔE +168 ± 3 kJ/mol
  CN1CO[C@@](C)(O)[C@@H]1[SiH3]   barrier 349 ± 3 kJ/mol   ΔE +35 ± 3 kJ/mol
OC/C(Cl)=C/CS
  OC[C@@H](Cl)[C@@H]1CS1   barrier 254 ± 2 kJ/mol   ΔE -20 ± 2 kJ/mol
  C=C/C(Cl)=C/O.S   barrier 276 ± 2 kJ/mol   ΔE +52 ± 2 kJ/mol
  Cl.OC=C=CCS   barrier 297 ± 2 kJ/mol   ΔE +127 ± 2 kJ/mol
  OC[C@@]1(Cl)C[C@@H]1S   barrier 307 ± 9 kJ/mol   ΔE +38 ± 2 kJ/mol
  C=O.SC/C=C\Cl   barrier 381 ± 2 kJ/mol   ΔE +90 ± 2 kJ/mol
CC#CC(O)CC[SiH3]
  CC#CC1CC[SiH2]O1.[H][H]   barrier 181 ± 2 kJ/mol   ΔE -42 ± 2 kJ/mol
  CC1=CC(O)CC[SiH2]1   barrier 206 ± 3 kJ/mol   ΔE -159 ± 2 kJ/mol
  CC#CC(CC)O[SiH3]   barrier 254 ± 2 kJ/mol   ΔE -96 ± 2 kJ/mol
  CC1=C([SiH3])C(O)CC1   barrier 291 ± 2 kJ/mol   ΔE -135 ± 2 kJ/mol
  CC#C/C=C/C[SiH3].O   barrier 293 ± 2 kJ/mol   ΔE +33 ± 2 kJ/mol
  C/C=C1/OC1CC[SiH3]   barrier 316 ± 2 kJ/mol   ΔE +26 ± 2 kJ/mol
  C#CC.O=CCC[SiH3]   barrier 341 ± 2 kJ/mol   ΔE +63 ± 2 kJ/mol
  CC#CC=O.CC[SiH3]   barrier 387 ± 2 kJ/mol   ΔE +65 ± 2 kJ/mol
O=C1C[C@@H](O)[C@@]2(Br)SC[C@@H]12
  Br.O=C1CC(O)C2=C1CS2   barrier 202 ± 3 kJ/mol   ΔE +112 ± 3 kJ/mol
  C=C(O)[C@@H]1CS[C@]1(Br)C=O   barrier 211 ± 3 kJ/mol   ΔE +89 ± 3 kJ/mol
  O.O=C1C=C[C@@]2(Br)SC[C@@H]12   barrier 247 ± 3 kJ/mol   ΔE +41 ± 3 kJ/mol
  C=CC(=O)CC(O)C(=S)Br   barrier 248 ± 9 kJ/mol   ΔE +73 ± 3 kJ/mol
  O[C@@]12C[C@@H](O1)[C@@]1(Br)SC[C@H]12   barrier 300 ± 3 kJ/mol   ΔE +101 ± 3 kJ/mol
  OC1=C2CS[C@]2(Br)[C@H](O)C1   barrier 320 ± 3 kJ/mol   ΔE +76 ± 3 kJ/mol
C=C(C)SO.CC1=[C-][O+]=PC1
  C[C@@]12[C]OP(C1)[C@](C)(SO)C2   barrier -10 ± 3 kJ/mol   ΔE -240 ± 3 kJ/mol
N/C=C1\OC1F
  [NH2+]=C/C([O-])=C\F   barrier 95 ± 2 kJ/mol   ΔE -29 ± 2 kJ/mol
  N[C][C@@H]1O[C@H]1F   barrier 237 ± 2 kJ/mol   ΔE +69 ± 2 kJ/mol
  N/C=C(/F)C=O   barrier 243 ± 2 kJ/mol   ΔE -144 ± 2 kJ/mol